Lowest calculated barriers found (electronic energies, gas phase; relative to separate molecules; machine-learned potential, ±4 kJ/mol)

reaction, reaction energy, barrier (kJ/mol)
CP(C)C1=CC(=O)OC1=O.O=CO -> CP(C)C1=CC(=O)OC1(O)OC=O | +2 | 70
CP(C)C1=CC(=O)OC1=O.O=CO -> CP(C)[C@H]1C(=O)OC(=O)[C@@H]1OC=O | -31 | 147
CP(C)C1=CC(=O)OC1=O.O=CO -> CP(C)C1(OC=O)CC(=O)OC1=O | -34 | 154
CP(C)C1=CC(=O)OC1=O.O=CO -> CP(C)C1=CC(O)(OC=O)OC1=O | 0 | 187
C#[N+][O-].Cc1ccc(C2=CC(=O)OC2=O)cc1 -> Cc1ccc([C@]23C=NO[C@H]2C(=O)OC3=O)cc1 | -139 | 57
C#[N+][O-].CC(=O)CC1=CC(=O)OC1=O -> CC(=O)C[C@]12ON=C[C@H]1C(=O)OC2=O | -174 | 43
C#[N+][O-].CC(=O)CC1=CC(=O)OC1=O -> CC(=O)C[C@]12C=NO[C@H]1C(=O)OC2=O | -165 | 53
C#[N+][O-].O=C1C=C(C2CO2)C(=O)O1 -> O=C1OC(=O)[C@]2([C@H]3CO3)C=NO[C@H]12 | -151 | 51
C#[N+][O-].O=C1C=C(C2CO2)C(=O)O1 -> O=C1C=C([C@H]2CO2)[C@]2(OC=NO2)O1 | -117 | 76
C#[N+][O-].O=C1C=C(C2CO2)C(=O)O1 -> O=C1/C=C(/C2CO2)C(=O)O/C=N\O1 | -43 | 169